Calculated start, saddle point and product (gas phase, no zero-point energy; from a machine-learned potential, ±0.5 kcal/mol)

O=Cc1cc(=O)cco1 → O=CC1=C=C(O)C=CO1 ([1,3] hydrogen shift)

Start (Å)
O -0.5 -2.4 1.4
C -0.2 -1.4 0.9
C -0.8 -0.8 -0.3
C -0.3 0.4 -0.7
O 0.7 1.1 -0.2
C 1.2 0.6 0.9
C 0.9 -0.6 1.5
C -0.9 1.1 -1.9
O -0.5 2.1 -2.4
H -1.6 -1.3 -0.8
H 2.0 1.3 1.3
H 1.4 -0.9 2.4
H -1.7 0.5 -2.4

Saddle point (Å), 62 kcal/mol above the start
O -0.7 -2.3 1.1
C -0.2 -1.2 0.8
C -0.8 -0.7 -0.3
C -0.4 0.5 -0.8
O 0.7 1.2 -0.2
C 1.2 0.6 0.9
C 0.9 -0.5 1.5
C -0.9 1.2 -2.0
O -0.5 2.2 -2.4
H -1.4 -2.0 0.1
H 2.0 1.3 1.3
H 1.4 -0.9 2.3
H -1.7 0.6 -2.5

Product (Å), 43 kcal/mol from the start
O -0.7 -2.3 1.2
C -0.3 -1.2 0.7
C -0.9 -0.7 -0.5
C -0.3 0.5 -0.8
O 0.7 1.2 -0.2
C 1.2 0.7 0.9
C 0.8 -0.5 1.4
C -0.8 1.3 -2.0
O -0.4 2.3 -2.4
H -1.4 -2.6 0.6
H 2.0 1.3 1.3
H 1.3 -0.9 2.2
H -1.6 0.8 -2.6

Changing bonds at start, saddle and product (Å; atoms numbered as listed): C3–H10 1.08, 1.49, 2.27; O1–H10 2.66, 1.27, 0.97